Easiest reactions found, calculated (electronic energies, gas phase; products apart; machine-learned potential)

From C/C=N\C/C(=C/C)OCl
  C=CC(=O)C/N=C\C.Cl   Ea = 65 ± 9 kJ/mol, ΔE = -152 ± 3 kJ/mol  (loss of hydrogen chloride)
  C/C=N\CC(=O)C(C)Cl   Ea = 77 ± 9 kJ/mol, ΔE = -231 ± 3 kJ/mol  ([1,3] shift of a group)